Calculated start, saddle point and product (gas phase, no zero-point energy; ±4 kJ/mol)

Clc1ccc(C2=NOCC2)cc1 → C/C=C(\N=O)c1ccc(Cl)cc1

Reactant (Å):
C 1.8 2.7 0.9
O 2.0 2.6 -0.5
N 1.4 1.4 -1.0
C 0.7 0.9 -0.1
C 0.6 1.8 1.2
C -0.1 -0.3 -0.3
C -0.9 -0.8 0.7
C -1.7 -1.9 0.4
C -1.6 -2.6 -0.8
Cl -2.5 -4.0 -1.1
C -0.7 -2.1 -1.8
C 0.0 -1.0 -1.6
H 2.7 2.4 1.4
H 1.6 3.7 1.1
H 0.8 1.2 2.1
H -0.3 2.3 1.2
H -1.0 -0.3 1.6
H -2.3 -2.3 1.2
H -0.7 -2.6 -2.7
H 0.7 -0.6 -2.3

Transition state (Å), 330 kJ/mol above it:
C 1.6 2.7 1.3
O 2.4 2.3 -0.9
N 1.6 1.3 -1.1
C 0.8 0.9 -0.1
C 0.5 1.9 0.9
C -0.0 -0.3 -0.4
C -0.9 -0.8 0.6
C -1.6 -1.9 0.4
C -1.6 -2.6 -0.8
Cl -2.5 -4.0 -1.1
C -0.7 -2.1 -1.8
C 0.0 -1.0 -1.6
H 2.6 2.4 1.3
H 1.3 3.7 1.7
H 1.0 1.8 2.1
H -0.5 2.2 1.1
H -0.9 -0.3 1.6
H -2.3 -2.3 1.2
H -0.7 -2.6 -2.7
H 0.7 -0.6 -2.4

Product (Å), at 124 kJ/mol:
C 1.5 2.7 1.6
O 2.5 1.9 -0.9
N 2.1 0.8 -0.8
C 0.8 0.8 0.0
C 0.6 1.6 1.1
C -0.0 -0.4 -0.3
C -0.9 -0.9 0.6
C -1.8 -1.9 0.3
C -1.8 -2.4 -1.0
Cl -2.9 -3.7 -1.5
C -0.9 -1.9 -2.0
C -0.1 -0.8 -1.6
H 2.6 2.6 1.2
H 1.2 3.7 1.2
H 1.5 2.8 2.6
H -0.3 1.5 1.6
H -0.9 -0.6 1.7
H -2.4 -2.4 1.0
H -0.9 -2.2 -3.0
H 0.6 -0.4 -2.4

Changing bonds at start, saddle and product (Å; atoms numbered as listed): C1–O2 1.44, 2.38, 2.81; C5–H15 1.09, 1.29, 2.12; C1–H15 2.18, 1.34, 1.09